Loss of water, calculated reaction energy (gas phase, electronic energies; products apart; closed-shell steps only; machine-learned potential)

reaction energy in kcal/mol
- CC(O)=C=C(O)CCl → CC#CC(=O)CCl.O: 7.2 ± 0.6
- CC#CC(C)=C(O)O → CC#CC(C)=C=O.O: 18.3 ± 0.3
- CC(C)OCC(O)(F)CC=S → CC(C)O/C=C(\F)CC=S.O: 24.0 ± 0.8
- C=C(OC=O)C(N)O → C=C(C=N)OC=O.O: 11.3 ± 0.6
- COC(=O)CC(C)(O)CO → COC(=O)C/C(C)=C/O.O: 15.8 ± 0.4
- C=NC(=C)NC(C)O → C=NC(=C)/N=C\C.O: 16.2 ± 0.6